Calculated barriers (gas phase, electronic energies; relative to separate molecules; machine-learned potential, ±4 kJ/mol)

Reactions of C#CCN(C)P.N/C=N\CPN

| product | barrier (kJ/mol) | kind |
|---|---|---|
| CN(P)C/C=C/C(N)/N=C\PN | 181 | addition |
| C=C(CN(C)P)N/C=N\CPN | 220 | addition |